Computed reactions, easiest found (electronic energies, gas phase; reactants and products apart; closed-shell steps only; from a machine-learned potential)

{
 "reactant": "C=C(O)C(CC)NCCC",
 "reactions_kcal_mol": [
  {
   "product": "CCCNC(CC)C(C)=O",
   "barrier": 62.8,
   "reaction_energy": -8.3,
   "error": 0.7,
   "type": "[1,3] hydrogen shift"
  },
  {
   "product": "CCCN[C@H]1CCC[C@H]1O",
   "barrier": 118.7,
   "reaction_energy": -7.0,
   "error": 0.8
  }
 ]
}

* * *

{
 "reactant": "C=C=C1CCC(C)SC1=C=O",
 "reactions_kcal_mol": [
  {
   "product": "C=C1C(=O)C2=C1CCC(C)S2",
   "barrier": 22.7,
   "reaction_energy": -19.2,
   "error": 0.8,
   "type": "ring closure (ring of 4)"
  },
  {
   "product": "C#CC1=C(C=O)SC(C)CC1",
   "barrier": 41.7,
   "reaction_energy": -6.3,
   "error": 0.8,
   "type": "[1,5] hydrogen shift"
  }
 ]
}

* * *

{
 "reactant": "NC(=S)C(=O)O.OC1COCS1",
 "reactions_kcal_mol": [
  {
   "product": "NC(=S)C(O)(O)OC1COCS1",
   "barrier": 40.9,
   "reaction_energy": -5.3,
   "error": 0.8,
   "type": "addition"
  },
  {
   "product": "N[C@](S)(O[C@@H]1COCS1)C(=O)O",
   "barrier": 42.2,
   "reaction_energy": 0.6,
   "error": 0.8,
   "type": "addition"
  },
  {
   "product": "NC(=S)C(O)(O)[C@H]1OCS[C@@H]1O",
   "barrier": 76.4,
   "reaction_energy": -7.8,
   "error": 0.8,
   "type": "addition"
  }
 ]
}

* * *

{
 "reactant": "O=C(O)[C@H]1C[C@H]1Br",
 "reactions_kcal_mol": [
  {
   "product": "O=C(O)/C=C\\CBr",
   "barrier": 52.2,
   "reaction_energy": -8.7,
   "error": 2.1
  },
  {
   "product": "Br.O=C(O)C1C=C1",
   "barrier": 70.6,
   "reaction_energy": 41.3,
   "error": 0.6,
   "type": "loss of hydrogen bromide"
  },
  {
   "product": "O=C=CCC(O)Br",
   "barrier": 71.9,
   "reaction_energy": 12.8,
   "error": 2.1
  },
  {
   "product": "BrC1CC1.O=C=O",
   "barrier": 74.1,
   "reaction_energy": -4.8,
   "error": 0.5,
   "type": "loss of carbon dioxide"
  },
  {
   "product": "OC(O)=C1CC1Br",
   "barrier": 75.4,
   "reaction_energy": 34.3,
   "error": 0.5,
   "type": "[1,3] hydrogen shift"
  },
  {
   "product": "O.O=C=C1CC1Br",
   "barrier": 82.4,
   "reaction_energy": 46.7,
   "error": 0.5,
   "type": "loss of water"
  }
 ]
}

* * *

{
 "reactant": "C=NC(=O)/C(=C/C)C(C)OC",
 "reactions_kcal_mol": [
  {
   "product": "C=NC(=O)/C(=C/C)CC.C=O",
   "barrier": 50.7,
   "reaction_energy": 9.9,
   "error": 0.8,
   "type": "loss of formaldehyde"
  },
  {
   "product": "C#N.CCC(=C=O)C(C)OC",
   "barrier": 58.4,
   "reaction_energy": 14.7,
   "error": 0.8,
   "type": "loss of hydrogen cyanide"
  },
  {
   "product": "C=C/C(=C(\\O)N=C)C(C)OC",
   "barrier": 70.4,
   "reaction_energy": 11.8,
   "error": 0.8,
   "type": "[1,5] hydrogen shift"
  },
  {
   "product": "C.C=C/C(=C\\OC)C(=O)N=C",
   "barrier": 85.3,
   "reaction_energy": 16.8,
   "error": 0.8,
   "type": "loss of methane"
  }
 ]
}

* * *

{
 "reactant": "C=C(N)OCC.SC1=CS1",
 "reactions_kcal_mol": [
  {
   "product": "C=C(N)OCC.S=C=CS",
   "barrier": 1.1,
   "reaction_energy": -27.4,
   "error": 0.7
  },
  {
   "product": "CCOC(C)=N.S=C=CS",
   "barrier": 2.3,
   "reaction_energy": -39.5,
   "error": 0.8
  },
  {
   "product": "CCOC(C)(N)SC=C=S",
   "barrier": 4.7,
   "reaction_energy": -48.1,
   "error": 0.7
  },
  {
   "product": "CCOC(=N)C[C@H]1S[C@@H]1S",
   "barrier": 11.9,
   "reaction_energy": -65.8,
   "error": 0.7,
   "type": "addition"
  }
 ]
}